Computed reactions, easiest found (gas phase, no zero-point energy; products apart)

From CO/C(O)=N/N(C#N)SN
* COc1nn(SN)c(=N)o1, barrier 139 ± 3 kJ/mol; energy change -52 ± 3 kJ/mol
* CO/C(O)=N/N=C=N.N=S, barrier 167 ± 3 kJ/mol; energy change 159 ± 9 kJ/mol
* COC(O)/N=N/C#N.N=S, barrier 295 ± 3 kJ/mol; energy change 239 ± 9 kJ/mol